Calculated reaction path (electronic energies, gas phase; from a machine-learned potential, ±0.7 kcal/mol)

CNC[C@@H](C=N)[C@@H](C)CF → C=NC.CC(/C=C/N)CF

Reactant (Å):
C 1.54 1.18 -2.23
N 2.02 0.05 -1.45
C 1.44 -0.02 -0.12
C -0.09 -0.20 -0.05
C -0.44 -1.47 -0.78
N -1.06 -1.43 -1.89
C -0.59 -0.19 1.40
C -0.50 1.22 2.00
C -2.02 -0.66 1.53
F -2.12 -2.03 1.30
H 1.76 2.10 -1.70
H 2.08 1.21 -3.18
H 0.47 1.16 -2.45
H 1.83 -0.81 -1.95
H 1.91 -0.85 0.41
H 1.72 0.89 0.41
H -0.58 0.61 -0.59
H -0.11 -2.40 -0.32
H -1.19 -2.37 -2.26
H 0.03 -0.87 2.00
H -1.13 1.91 1.44
H -0.84 1.22 3.04
H 0.52 1.60 1.99
H -2.40 -0.48 2.54
H -2.67 -0.16 0.80

Transition state (Å), 39.9 kcal/mol above it:
C 1.34 1.23 -2.41
N 1.80 0.04 -1.71
C 1.63 0.08 -0.39
C -0.36 -0.32 0.02
C -0.34 -1.55 -0.64
N -0.07 -1.61 -1.94
C -0.69 -0.24 1.49
C -0.33 1.11 2.10
C -2.16 -0.49 1.73
F -2.52 -1.77 1.33
H 1.52 2.14 -1.82
H 1.87 1.32 -3.35
H 0.27 1.17 -2.62
H 0.91 -0.91 -2.08
H 2.08 -0.71 0.20
H 1.60 1.05 0.11
H -0.68 0.53 -0.58
H -0.39 -2.46 -0.05
H 0.09 -2.56 -2.26
H -0.14 -1.03 2.02
H -0.80 1.92 1.54
H -0.66 1.18 3.13
H 0.75 1.28 2.08
H -2.40 -0.41 2.80
H -2.78 0.22 1.17

Product (Å), at +13.7 kcal/mol:
C 1.40 2.11 -3.00
N 1.47 0.96 -2.13
C 2.15 1.08 -1.07
C -0.56 -0.82 0.37
C 0.09 -1.87 -0.15
N 0.60 -1.96 -1.44
C -1.17 -0.82 1.74
C -0.62 0.32 2.59
C -2.68 -0.71 1.68
F -3.23 -1.83 1.07
H 1.97 2.97 -2.63
H 1.76 1.83 -3.99
H 0.35 2.41 -3.12
H 0.75 -1.07 -1.90
H 2.21 0.24 -0.38
H 2.68 2.00 -0.80
H -0.69 0.08 -0.23
H 0.19 -2.78 0.43
H 1.38 -2.58 -1.54
H -0.94 -1.77 2.22
H -0.84 1.29 2.12
H -1.06 0.32 3.59
H 0.46 0.24 2.69
H -3.11 -0.63 2.68
H -2.98 0.17 1.09

Changing bonds at start, saddle and product (Å; atoms numbered as listed): N2-H14 1.01, 1.35, 2.16; C3-C4 1.54, 2.07, 3.61; N6-H14 2.96, 1.22, 1.01